Isomers, calculated energies in kcal/mol (gas phase, electronic energies; best shapes found; machine-learned potential)

| isomer | energy |
|---|---|
| N#C[C@H]1C[C@@H](O)[C@H](Cl)C1 | 0 |
| N#CC(CC=O)CCCl | 9 ± 1 |
| N#CC(/C=C\O)CCCl | 15 ± 1 |
| N=C=C(CC=O)CCCl | 34 ± 1 |
| N=C1[C@H](C=O)[C@@H]1CCCl | 45 ± 1 |
| OC1CC(CCCl)=C=N1 | 84 ± 2 |

---

| isomer | energy |
|---|---|
| C[Si]1(C)CNCC1(N)F | 0 |
| C[SiH](C)C1(F)CNCN1 | 8 ± 1 |
| C=NCC(N)(F)[SiH](C)C | 15 ± 1 |

---

| isomer | energy |
|---|---|
| CC1CCC(=O)C1 | 0 |
| CC1=CCC(O)C1 | 13 ± 1 |
| C[C@H]1C=C[C@@H](O)C1 | 16 ± 1 |
| C[C@H]1C=C[C@H](O)C1 | 16 ± 1 |
| CC1C=COCC1 | 18 ± 1 |
| C[C@H]1C=CO[C@@H]1C | 19 ± 1 |
| C=CC(C)CC=O | 24 ± 1 |
| C=CC(C)/C=C/O | 33 ± 1 |
| C[C@H]1C[C@H]2C[C@@H]1O2 | 35 ± 1 |
| C=COC/C=C/C | 40 ± 1 |
| C=COC/C=C\C | 41 ± 1 |

---

| isomer | energy |
|---|---|
| CC(=O)CC(CCl)CC=O | 0 |
| O=CCCC(CCl)CC=O | 9 ± 1 |
| O=CCC(/C=C/CO)CCl | 19 ± 1 |
| O=CC[C@H](CCl)C[C@H]1CO1 | 29 ± 1 |
| O/C=C/[C@H](CCl)C[C@H]1CO1 | 36 ± 1 |

---

| isomer | energy |
|---|---|
| C/C(=C\N)C(C)C=O | 0 |
| C=C(C=O)C(C)CN | 3 ± 1 |
| CC(=C=O)C(C)CN | 6 ± 1 |
| C[C@H]1[C@H](N)[C@]1(C)C=O | 6 ± 1 |
| C[C@H]1[C@@H]2N[C@@H](O)[C@]12C | 24 ± 1 |

---

| isomer | energy |
|---|---|
| CC[C@]1(C)CO[C@@H](NC)C1 | 0 |
| C=C(CC)COC(C)NC | 19 ± 1 |
| CC[C@H]1C[C@H]1O[C@H](C)NC | 25 ± 1 |

---

| isomer | energy |
|---|---|
| CC/C(S)=N\C=C/N | 0 |
| C[C@H]1C(S)=N[C@H]1CN | 12 ± 1 |
| C/C=C(S)/N=C\CN | 14 ± 1 |
| CC1[NH2+]C[CH-]N=C1S | 50 ± 1 |

---

| isomer | energy |
|---|---|
| CC1N=C(CS)SCN1 | 0 |
| CC1NCS/C(=C/S)N1 | 6 ± 1 |
| C=NC(C)NC(=S)CS | 6 ± 1 |
| C/C=N/CSC(=N)CS | 14 ± 1 |
| C/C=N/CS/C(N)=C/S | 15 ± 1 |
| C/C=N\CSC(=N)CS | 17 ± 1 |
| C=NC(C)N/C(S)=C\S | 23 ± 1 |
| CC(N=C=CS)NCS | 33 ± 1 |

---

| isomer | energy |
|---|---|
| C=CCC(Br)=C=CC#N | 0 |
| C=C1CC(Br)=C=CC1=N | 18 ± 1 |
| BrC1=C=CC2=C(CN2)C1 | 44 ± 1 |
| CC12CC(Br)=C=CC1=N2 | 51 ± 1 |

---

| isomer | energy |
|---|---|
| C=C1C=CCC1=C=O | 0 |
| C=CC(=C)C=C=C=O | 32 ± 1 |
| O=C1C#CCC=CC1 | 35 ± 1 |
| C=C=CCC#CC=O | 50 ± 1 |
| C=CC1CC1=C=C=O | 53 ± 1 |